Calculated reactions (electronic energies, gas phase; relative to separate molecules; closed-shell steps only)

# C/C(S)=C/CBr.N#CCC1=CNO1

| product | barrier (kJ/mol) | kind |
|---|---|---|
| C/C(=C/CBr)SC(=N)CC1=CNO1 | 308 ± 4 |  |

# C[C@@H]1OC[C@@H](Br)[C@@H]1N

| product | barrier (kJ/mol) | kind |
|---|---|---|
| Br.CC1OCC=C1N | 222 ± 2 | loss of hydrogen bromide |
| Br.C[C@@H]1OC=C[C@@H]1N | 233 ± 3 | loss of hydrogen bromide |
| C=C[C@@H](N)[C@H](Br)CO | 280 ± 2 |  |
| C/C=C(/N)C(Br)CO | 378 ± 2 |  |
| CC(C=N)OCCBr | 419 ± 2 |  |
| CCOCC(Br)C=N | 426 ± 2 |  |

# C=NNC(=C=O)OC

| product | barrier (kJ/mol) | kind |
|---|---|---|
| C#N.COC(=N)C=O | 117 ± 3 | loss of hydrogen cyanide |
| C/N=N/C(=C=O)OC | 258 ± 2 | [1,3] hydrogen shift |
| C=NN=C=C=O.CO | 280 ± 2 | loss of methanol |

# OC1=CCCCC1

| product | barrier (kJ/mol) | kind |
|---|---|---|
| O=C1CCCCC1 | 251 ± 1 | [1,3] hydrogen shift |
| C=C.C=CC(=C)O | 290 ± 1 | retro-[4+2] cycloaddition |
| CCCCC=C=O | 383 ± 1 |  |
| C1=CCCCC=1.O | 383 ± 1 | loss of water |
| C=CCC(O)C=C | 390 ± 1 |  |

# CN[C@@]1(C)O[C@H](N=O)C1=O

| product | barrier (kJ/mol) | kind |
|---|---|---|
| C/N=C(\C)C(=O)C(O)N=O | 112 ± 3 |  |
| C=C(NC)C(=O)C(O)N=O | 140 ± 3 |  |
| CNC1(C)O/C(=N/O)C1=O | 220 ± 3 | [1,3] hydrogen shift |

# CC#CC(O)O.OC[C@@H]1N[C@H]1F

| product | barrier (kJ/mol) | kind |
|---|---|---|
| C/C=C(/OC[C@@H]1N[C@H]1F)C(O)O | 240 ± 4 | addition |
| C/C(=C/C(O)O)OC[C@@H]1N[C@H]1F | 311 ± 4 | addition |
| C/C(=C/C(O)O)N1[C@@H](F)[C@@H]1CO | 334 ± 9 | addition |
| C/C(=C/C(O)O)[C@@]1(F)N[C@H]1CO | 343 ± 9 | addition |